Easiest reactions found, calculated (gas phase, no zero-point energy; reactants and products apart; closed-shell steps only)

Start: O=C(O)C1=CCCN1
→ O=C(O)C1[C]NCC1: activation energy 255 ± 2 kJ/mol, energy change 122 ± 2 kJ/mol
→ C=C/C([NH+]=C)=C(\[O-])O: activation energy 273 ± 2 kJ/mol, energy change 128 ± 3 kJ/mol
→ OC1(O)C2=NCCC21: activation energy 305 ± 2 kJ/mol, energy change 302 ± 2 kJ/mol
→ OC(O)=C1C=CCN1: activation energy 385 ± 3 kJ/mol, energy change 108 ± 2 kJ/mol

---

Start: O=C1CC(c2ccc(F)cc2)C(=O)O1
→ O=C=C(CC(=O)O)c1ccc(F)cc1: activation energy 280 ± 4 kJ/mol, energy change 87 ± 4 kJ/mol
→ O=C1CC(c2ccc(F)cc2)=C(O)O1: activation energy 335 ± 4 kJ/mol, energy change 63 ± 4 kJ/mol

---

Start: CCC1(Cl)C=C1Br
→ CCC1=C(Br)C1Cl: activation energy 119 ± 2 kJ/mol, energy change -11 ± 2 kJ/mol
→ C#CC(Cl)(Br)CC: activation energy 188 ± 9 kJ/mol, energy change -42 ± 2 kJ/mol

---

Start: C#CC[SiH](O)BC
→ C=C1C[SiH](O)B1C: activation energy 127 ± 2 kJ/mol, energy change -82 ± 2 kJ/mol
→ C=C1[C@@H](BC)[Si@@H]1O: activation energy 147 ± 2 kJ/mol, energy change -50 ± 2 kJ/mol
→ C=C=C.CB[SiH]=O: activation energy 163 ± 2 kJ/mol, energy change 185 ± 2 kJ/mol
→ C#CC[SiH]1OB1C.[H][H]: activation energy 201 ± 2 kJ/mol, energy change 53 ± 2 kJ/mol
→ CB1C=CC[SiH]1O: activation energy 204 ± 2 kJ/mol, energy change -172 ± 2 kJ/mol

---

Start: CSCC#CCl.N=C(Cl)C=C=O
→ CSC=C=C(Cl)C(C=O)C(=N)Cl: activation energy 188 ± 4 kJ/mol, energy change -104 ± 4 kJ/mol

---

Start: NC#CCS.NCCC1=CN1
→ N=C=C(CS)C1(CCN)CN1: activation energy 48 ± 3 kJ/mol, energy change -317 ± 3 kJ/mol

---

Start: C=CC(O)C(N=C)=C(O)O
→ C=C.C=N/C(=C\O)C(=O)O: activation energy 191 ± 3 kJ/mol, energy change -20 ± 3 kJ/mol
→ O/C=C\CCN=C=C(O)O: activation energy 193 ± 3 kJ/mol, energy change 81 ± 3 kJ/mol
→ C=CC(O)C(=C=O)N=C.O: activation energy 220 ± 3 kJ/mol, energy change 83 ± 3 kJ/mol
→ C=C=CC(N=C)=C(O)O.O: activation energy 300 ± 3 kJ/mol, energy change 79 ± 3 kJ/mol
→ C=C=CO.CN=C=C(O)O: activation energy 383 ± 3 kJ/mol, energy change 269 ± 3 kJ/mol

---

Start: C#C[C@@](N)(C#C[C@@H](C)N)CO
→ C=C=C(N)C#CC(C)N.C=O: activation energy 185 ± 3 kJ/mol, energy change 62 ± 3 kJ/mol
→ C#CC(N)=C=CC(C)N.C=O: activation energy 194 ± 3 kJ/mol, energy change 68 ± 3 kJ/mol
→ C#CC(=N)CO.C#CC(C)N: activation energy 329 ± 3 kJ/mol, energy change 66 ± 3 kJ/mol
→ C[C@@H](N)C#C[C@@]12COC[C-]1[NH2+]2: activation energy 336 ± 3 kJ/mol, energy change 126 ± 3 kJ/mol
→ C#C[C@@H](N)C#C[C@@H](C)N.C=O: activation energy 369 ± 3 kJ/mol, energy change 97 ± 3 kJ/mol
→ C#C[C@@](N)(/C=C1/N[C@@H]1C)CO: activation energy 385 ± 3 kJ/mol, energy change 17 ± 3 kJ/mol